Loss of carbon dioxide, calculated barrier and reaction energy (electronic energies, gas phase; products apart; closed-shell steps only)

(barrier, reaction energy; kJ/mol)
C=C(O)N(NCC)C(=O)O>>CCN/N=C(/C)O.O=C=O  62 ± 3  -76 ± 3
O=C(O)C/C=C/CC(=O)O>>C=CCCC(=O)O.O=C=O  190 ± 2  -19 ± 2
O=C(O)C/C=C\C1CO1>>C=CCC1CO1.O=C=O  194 ± 2  -22 ± 2
CP(C)/C=C/CC(=O)O>>C=CCP(C)C.O=C=O  195 ± 3  -19 ± 3
CC#CC(=N)OC(=O)O>>CC(O)=C=C=N.O=C=O  226 ± 3  -3 ± 3
CC(CN)CC(=O)O>>CC(C)CN.O=C=O  238 ± 2  -15 ± 2
CP(C)/C=C/CC(=O)O>>C/C=C/P(C)C.O=C=O  312 ± 3  -26 ± 3
NCC(Br)CC(=O)O>>CC(Br)CN.O=C=O  318 ± 2  -26 ± 2
NCC(CC(=O)O)c1ccc(F)cc1>>CC(CN)c1ccc(F)cc1.O=C=O  326 ± 4  -19 ± 4
CC#CCC(CN)CC(=O)O>>CC#CCC(C)CN.O=C=O  329 ± 3  -17 ± 3
C[Si](C)(C)C(CN)CC(=O)O>>CC(CN)[Si](C)(C)C.O=C=O  330 ± 3  -14 ± 3
NC[C@H](CCC(=O)O)[C@H]1CO1>>CC[C@@H](CN)[C@H]1CO1.O=C=O  342 ± 3  -16 ± 3